Easiest reactions found, calculated (electronic energies, gas phase; relative to separate molecules; products apart, ions in contact; closed-shell steps only; from a machine-learned potential)

From CC[C@H](C)[C@@](O)(P)ON

| product | barrier (kcal/mol) | reaction energy (kcal/mol) | kind |
|---|---|---|---|
| CCC(C)C(=O)ON.P | 50.5 ± 0.6 | -4.5 ± 0.6 |  |
| CCC(C)C(=P)ON.O | 51.7 ± 0.6 | 11.8 ± 0.6 | loss of water |
| CCC(C)C(O)=P.NO | 53.6 ± 0.6 | 15.0 ± 0.6 |  |


From CC(=S)C(=N)S.N#CC1=C(S)C1

| product | barrier (kcal/mol) | reaction energy (kcal/mol) | kind |
|---|---|---|---|
| CC(=S)C(=N)S[C@]1(S)C[C@H]1C#N | 33.9 ± 2.2 | -39.6 ± 0.8 | addition |


From C=COC.O=C1C=CC(=O)C([SiH3])=C1

| product | barrier (kcal/mol) | reaction energy (kcal/mol) | kind |
|---|---|---|---|
| COCCC1C(=O)C=CC(=O)C1=[SiH2] | 34.1 ± 0.9 | -0.1 ± 0.9 | addition |
| CO[C@H]1C[C@@]2([SiH3])C=C(C=CC2=O)O1 | 56.9 ± 1.0 | 34.0 ± 1.0 | [4+2] cycloaddition |
| CO/C=C/C1C=C(O)C([SiH3])=CC1=O | 77.6 ± 1.0 | -10.6 ± 0.9 | addition |
| CO/C=C\C1C=C(O)C=C([SiH3])C1=O | 79.6 ± 0.9 | -10.2 ± 0.9 | addition |


From C=CNC(C(=O)O)[Si](C)(C)C

| product | barrier (kcal/mol) | reaction energy (kcal/mol) | kind |
|---|---|---|---|
| C=CN1C([Si](C)(C)C)C1(O)O | 63.6 ± 0.8 | 36.4 ± 0.8 |  |
| C[Si](C)(C)C1NCCOC1=O | 70.5 ± 0.8 | -0.5 ± 0.8 |  |
| [CH-]=C[NH2+]C(C(=O)O)[Si](C)(C)C | 72.4 ± 0.8 | 65.0 ± 0.8 | [1,3] hydrogen shift |
| C=CNC(O)[Si](C)(C)C.[C-]#[O+] | 79.3 ± 0.8 | 24.5 ± 0.8 | loss of carbon monoxide |
| C[Si](C)(C)C1N=CCC1(O)O | 93.8 ± 0.8 | 3.0 ± 0.8 |  |


From CC(C)(Cl)C(O)=C=NO

| product | barrier (kcal/mol) | reaction energy (kcal/mol) | kind |
|---|---|---|---|
| CC(C)(Cl)C(=O)/C=N/O | 42.2 ± 0.6 | -26.4 ± 0.6 | [1,3] hydrogen shift |


From C=CC(O)(F)S.SC1=NCNC1

| product | barrier (kcal/mol) | reaction energy (kcal/mol) | kind |
|---|---|---|---|
| OC(F)(S)CCN1CNCC1=S | 23.0 ± 0.8 | -35.6 ± 0.8 | addition |
| C[C@H](N1CNCC1=S)[C@](O)(F)S | 31.8 ± 0.8 | -36.2 ± 0.8 | addition |
| C[C@H](N1CNCC1=S)[C@@](O)(F)S | 33.0 ± 0.8 | -36.9 ± 0.8 | addition |
| O[C@](F)(S)CC[C@]1(S)CNC=N1 | 36.3 ± 0.8 | -32.9 ± 0.9 | addition |
| O[C@](F)(S)CC[C@@]1(S)CNC=N1 | 37.7 ± 0.8 | -32.4 ± 0.9 | addition |


From C1OCS[SiH2]1

| product | barrier (kcal/mol) | reaction energy (kcal/mol) | kind |
|---|---|---|---|
| C1O[SiH2]1.C=S | 58.5 ± 0.3 | 46.8 ± 0.4 |  |
| C1O[SiH2]CS1 | 69.2 ± 0.4 | -19.6 ± 0.3 |  |
| C1[OH+]CS[SiH-]1 | 72.6 ± 0.3 | 58.7 ± 0.4 | hydrogen shift |
| C1[SiH2]S1.C=O | 72.8 ± 0.3 | 28.1 ± 0.3 | loss of formaldehyde |
| [SiH3]COC=S | 72.9 ± 0.3 | 25.4 ± 0.3 |  |
| [SiH2]=COCS | 85.1 ± 0.4 | 58.5 ± 0.3 |  |
| C1=[SiH]SCO1.[H][H] | 96.6 ± 0.4 | 59.5 ± 0.4 | loss of hydrogen |


From O=C=C=C(CS)OCO

| product | barrier (kcal/mol) | reaction energy (kcal/mol) | kind |
|---|---|---|---|
| O=C=CC1(OCO)CS1 | 24.0 ± 0.6 | -4.9 ± 0.6 |  |
| O=CC#CCS.O=CO | 50.0 ± 0.6 | 4.9 ± 0.6 | loss of formic acid |
| OC#CC1(OCO)CS1 | 56.4 ± 0.7 | 28.6 ± 0.6 |  |


From C=C(C)[C@]1(C)CP[C@H]1C

| product | barrier (kcal/mol) | reaction energy (kcal/mol) | kind |
|---|---|---|---|
| C=C(C)C(=C)C.CC=P | 66.4 ± 2.1 | 25.1 ± 0.6 | retro-[2+2] cycloaddition |


From O=C1C=CC(=O)C(C(F)(F)F)=C1.O=CO

| product | barrier (kcal/mol) | reaction energy (kcal/mol) | kind |
|---|---|---|---|
| O=CO[C@H]1C(=O)C=CC(=O)[C@@H]1C(F)(F)F | 34.5 ± 1.1 | -7.3 ± 1.1 | addition |
| O=COC1CC(=O)C=C(C(F)(F)F)C1=O | 37.5 ± 1.1 | -8.2 ± 1.1 | addition |
| O=COC1CC(=O)C(C(F)(F)F)=CC1=O | 37.8 ± 1.1 | -8.3 ± 1.1 | addition |
| O=COC1(C(F)(F)F)CC(=O)C=CC1=O | 39.7 ± 1.1 | -7.7 ± 1.1 | addition |


From C[C@H](S)[C@@]1(N)CC(F)=C(Br)C1

| product | barrier (kcal/mol) | reaction energy (kcal/mol) | kind |
|---|---|---|---|
| C[C@@H]1S[C@]2(F)C[C@@]1(N)C[C@H]2Br | 53.4 ± 2.1 | -16.0 ± 0.8 |  |
| CC(S)C1=CC(F)=C(Br)C1.N | 63.9 ± 0.8 | 13.5 ± 0.8 | loss of ammonia |
| C=C(F)[C@@H](Br)CC(=N)[C@H](C)S | 65.0 ± 0.8 | 11.1 ± 0.8 |  |
| CC(S)C1=CC(Br)=C(F)C1.N | 68.6 ± 0.8 | 14.6 ± 0.8 | loss of ammonia |
| C[C-](S)C1([NH3+])CC(F)=C(Br)C1 | 68.8 ± 0.8 | 59.5 ± 0.8 | [1,3] hydrogen shift |
| CC=S.NC1CC(F)=C(Br)C1 | 75.1 ± 0.8 | 25.8 ± 0.8 |  |
| C[C@H](S)[C@]12C[C@H](Br)[C@](F)(C1)N2 | 77.3 ± 2.1 | 7.2 ± 0.8 |  |


From Nc1ccc(C(NCl)C(=O)O)cc1

| product | barrier (kcal/mol) | reaction energy (kcal/mol) | kind |
|---|---|---|---|
| N=Cc1ccc(N)cc1.O=C=[OH+].[Cl-] | 70.3 ± 2.2 | 67.7 ± 2.2 |  |
| Nc1ccc([C@]2(NCl)O[C@H]2O)cc1 | 71.5 ± 0.9 | 34.8 ± 0.9 |  |
| N=C1C=CC(C(NCl)C(=O)O)=CC1 | 83.1 ± 0.9 | 28.8 ± 0.9 | [1,3] hydrogen shift |